C#CCBr with 13 partners: lowest computed barriers found (gas phase, no zero-point energy; relative to separate molecules)

barrier and reaction energy in kJ/mol
formaldehyde oxide → BrCC1=CCOO1   -5 ± 2   -334 ± 2
ozone → BrCC1=COOO1   31 ± 3   -267 ± 3
nitrone → CN1CC(CBr)=CO1   56 ± 2   -205 ± 2
hydroxyborane → OB/C=C/CBr   72 ± 2   -220 ± 2
methyl azide → Cn1nncc1CBr   75 ± 2   -300 ± 2
cyclopentadiene → BrCC1=C[C@H]2C=C[C@@H]1C2   80 ± 3   -153 ± 3
1-methoxybutadiene → COC1C=CCC=C1CBr   96 ± 3   -245 ± 3
N,N-dimethylvinylamine → C#CCCC(Br)N(C)C   118 ± 3   -129 ± 3
phenol → C=C(CBr)C1C=CC=CC1=O   133 ± 3   -92 ± 3
boron trifluoride → FB(F)/C=C(\F)CBr   135 ± 2   -4 ± 2
hydrogen chloride → C=C(Cl)CBr   169 ± 1   -136 ± 1
pyrrole → BrC=C=CC1C=CNC1   179 ± 3   -1 ± 3
hydrogen sulfide → C=C(S)CBr   216 ± 2   -155 ± 1